Computed barriers and reaction energies (gas phase, electronic energies; reactants and products apart; closed-shell steps only; from a machine-learned potential)

CCP(C)[CH:1]([CH3:2])[OH:3]>>CCP(C)[CH:1]=[CH2:2].[OH2:3]
broken C1–O3, C2–H4; formed O3–H4
barrier 276 ± 2 kJ/mol, energy change 51 ± 2 kJ/mol

CC([P:2](C)[CH2:1]C)[OH:3]>>CC1[P:2](C)[O:3]1.C[CH3:1]
broken C1–P2, O3–H4; formed C1–H4, P2–O3
barrier 350 ± 2 kJ/mol, energy change 65 ± 2 kJ/mol

---

C[CH:1]1CBN[S:2][S:3]1>>C[CH:1]1CBN[S:2]1=[S:3]
broken C1–S3; formed C1–S2
barrier 248 ± 9 kJ/mol, energy change 30 ± 2 kJ/mol

CC1C[BH:1][NH:2][S:3][S:4]1>>CC1C[B:1]([NH2:2])[S:4]1=[S:3]
broken B1–H5, N2–S3; formed B1–S4, N2–H5
barrier 352 ± 2 kJ/mol, energy change 2 ± 2 kJ/mol

---

FC#C[C:4]#C[CH:3]1C[N:2]1[NH2:1]>>FC#C[CH:4]=C=[CH:3]C[N:2]=[NH:1]
broken N1–H5, N2–C3; formed C4–H5
barrier 122 ± 3 kJ/mol, energy change -54 ± 3 kJ/mol

N[N:1]1[CH2:2][CH:3]1C#CC#CF>>N[NH:1][C:3](C#CC#CF)=[CH2:2]
broken N1–C2, C3–H4; formed N1–H4
barrier 241 ± 3 kJ/mol, energy change -70 ± 3 kJ/mol

FC#CC#CC1N([NH2:1])[CH2:2]1>>FC#CC#CC1N([NH3+:1])[CH-:2]1
broken C2–H3; formed N1–H3
barrier 265 ± 3 kJ/mol, energy change 257 ± 3 kJ/mol

N[N:1]1C[CH:2]1C#CC#[C:3]F>>N[N:1]1C[CH:2]=C=C=C=[C:3]1F
broken N1–C2; formed N1–C3
barrier 267 ± 9 kJ/mol, energy change 28 ± 3 kJ/mol

NN1C[CH:1]1C#CC#[C:2]F>>NN1C[C:1]1=C=C=C=[CH:2]F
broken C1–H3; formed C2–H3
barrier 313 ± 3 kJ/mol, energy change 7 ± 3 kJ/mol

---

C[CH:2](N=[CH2:1])[O:3]/C(F)=[C:4](\C)C=N>>C/[CH:2]=N/[CH2:1][C:4](C)(C=N)C(F)=[O:3]
broken C2–O3; formed C1–C4
barrier 75 ± 3 kJ/mol, energy change -111 ± 3 kJ/mol

---

COC[N:3](C=[O:4])[CH2:2][CH3:1]>>COC/[N:3]=C/[OH:4].[CH2:1]=[CH2:2]
broken C1–H5, C2–N3; formed O4–H5
barrier 273 ± 2 kJ/mol, energy change 144 ± 2 kJ/mol

CCN(C=O)[CH2:1][O:2][CH3:3]>>CCN(C=O)[CH3:1].[O:2]=[CH2:3]
broken C1–O2, C3–H4; formed C1–H4
barrier 312 ± 2 kJ/mol, energy change 51 ± 2 kJ/mol

CC[N:1](C=[O:2])[CH2:3][O:4][CH3:5]>>CC/[N:1]=C/[O:2][CH3:5].[CH2:3]=[O:4]
broken N1–C3, O4–C5; formed O2–C5
barrier 352 ± 2 kJ/mol, energy change 124 ± 2 kJ/mol

CC[N:1]([CH:2]=O)[CH2:3]OC>>CC/[N:1]=[CH:3]\OC.O=[CH2:2]
broken N1–C2, C3–H4; formed C2–H4
barrier 354 ± 2 kJ/mol, energy change 165 ± 2 kJ/mol

COC[N:3](C=O)[CH2:2][CH3:1]>>COC[NH:3]C=O.[CH2:1]=[CH2:2]
broken C1–H4, C2–N3; formed N3–H4
barrier 370 ± 2 kJ/mol, energy change 91 ± 2 kJ/mol

---

CCOC(/C=N\C=[CH2:1])=[O:2]>>CCOC1=CN=C[CH2:1][O:2]1
formed C1–O2
barrier 138 ± 3 kJ/mol, energy change 50 ± 3 kJ/mol

CC[O:3][C:2](=O)/C=N\C=[CH2:1]>>CC[O:3][CH2:1]/C=N\C=[C:2]=O
broken C2–O3; formed C1–O3
barrier 210 ± 3 kJ/mol, energy change 108 ± 3 kJ/mol

CCO[C:3](/[CH:2]=N\C=[CH2:1])=[O:4]>>CCO[C@:3]12[CH2:1]C=N[C@H:2]1[O:4]2
formed C1–C3, C2–O4
barrier 273 ± 9 kJ/mol, energy change 76 ± 3 kJ/mol

---

OCC1(O)[CH:1]=[CH:2]1.ON/[CH:4]=C/[OH:3]>>OC[C@@]1(O)[C@H:1]([C@@H:4](C=[O:3])NO)[CH2:2]1
broken O3–H5; formed C1–C4, C2–H5
barrier 76 ± 3 kJ/mol, energy change -238 ± 3 kJ/mol

---

BrC[PH:3][O:2][Cl:1].O=C1C(=[NH:4])C=[CH:5]1>>O=C1C([NH:4][PH:3](CBr)=[O:2])=C[CH:5]1[Cl:1]
broken Cl1–O2; formed Cl1–C5, P3–N4
barrier 40 ± 9 kJ/mol, energy change -377 ± 3 kJ/mol

BrC[PH:3][O:2][Cl:1].O=C1C=CC1=[NH:4]>>O=C1C=C/C1=[NH+:4]\[P:3](CBr)[O-:2].[ClH:1]
broken Cl1–O2, P3–H5; formed Cl1–H5, P3–N4
barrier 72 ± 9 kJ/mol, energy change -221 ± 3 kJ/mol

ClO[PH:1]CBr.O=C1C=C[C:3]1=[NH:2]>>O=C1C=C[C:3]1([P:1](CBr)OCl)[NH2:2]
broken P1–H4; formed P1–C3, H4–N2
barrier 135 ± 9 kJ/mol, energy change -95 ± 3 kJ/mol

---

CC[CH:1]=C=[C:2](C(C)C)[CH2:3][CH3:4]>>CC[CH2:1]C#[C:2]C(C)C.[CH2:3]=[CH2:4]
broken C2–C3, C4–H5; formed C1–H5
barrier 243 ± 2 kJ/mol, energy change 111 ± 2 kJ/mol

CC[CH:1]=C=[C:2](CC)[CH:3](C)[CH3:4]>>CC[CH2:1]C#[C:2]CC.C[CH:3]=[CH2:4]
broken C2–C3, C4–H5; formed C1–H5
barrier 249 ± 2 kJ/mol, energy change 104 ± 2 kJ/mol

CC[C:4](=C=[CH:3][CH2:2][CH3:1])C(C)C>>CC[CH:4](C#[CH:3])C(C)C.[CH2:1]=[CH2:2]
broken C1–H5, C2–C3; formed C4–H5
barrier 251 ± 2 kJ/mol, energy change 123 ± 2 kJ/mol

---

C[O:1][N:2](C)[CH2:3]CCCl>>C/[N:2]=[CH:3]/CCCl.C[OH:1]
broken O1–N2, C3–H4; formed O1–H4
barrier 249 ± 2 kJ/mol, energy change -72 ± 2 kJ/mol

C[O:1][N:2](CCCCl)[CH3:3]>>C[OH:1].ClCCC[N:2]=[CH2:3]
broken O1–N2, C3–H4; formed O1–H4
barrier 249 ± 2 kJ/mol, energy change -64 ± 2 kJ/mol

C[O:1][N:2](C)[CH2:3]CCCl>>C/[N:2]=[CH:3]\CCCl.C[OH:1]
broken O1–N2, C3–H4; formed O1–H4
barrier 264 ± 2 kJ/mol, energy change -55 ± 2 kJ/mol

CO[N:1](C)[CH2:2][CH2:3]CCl>>CO[NH:1]C.ClC[CH:3]=[CH2:2]
broken N1–C2, C3–H4; formed N1–H4
barrier 290 ± 2 kJ/mol, energy change 106 ± 2 kJ/mol

C[O:1][N:2](C)[CH2:3]CCCl>>C[O:1][CH:3](CCCl)[NH:2]C
broken O1–N2, C3–H4; formed O1–C3, N2–H4
barrier 362 ± 2 kJ/mol, energy change -134 ± 2 kJ/mol

C[N:3](CCCCl)[O:2][CH3:1]>>C[N:3](CCCCl)[CH2:1][OH:2]
broken C1–H4, O2–N3; formed C1–N3, O2–H4
barrier 367 ± 9 kJ/mol, energy change -142 ± 2 kJ/mol

---

O[C:1]1(F)[O:2][CH2:3]N[S:4]1>>O[C:1](F)=[O:2].[NH+](=[CH2:3])[S-:4]
broken C1–S4, O2–C3
barrier 104 ± 2 kJ/mol, energy change 51 ± 2 kJ/mol

C1NS[C:2]([OH:1])([F:3])O1>>C1NS[C:2](=[O:1])O1.[FH:3]
broken O1–H4, C2–F3; formed F3–H4
barrier 128 ± 2 kJ/mol, energy change -20 ± 2 kJ/mol

F[C:2]1([OH:1])SNC[O:3]1>>F[C:2](SNC[OH:3])=[O:1]
broken O1–H4, C2–O3; formed O3–H4
barrier 177 ± 2 kJ/mol, energy change -28 ± 2 kJ/mol

F[C:2]1([OH:1])OCN[S:3]1>>F[C:2](OCN[SH:3])=[O:1]
broken O1–H4, C2–S3; formed S3–H4
barrier 200 ± 2 kJ/mol, energy change -32 ± 2 kJ/mol

---

CN(O)[C@]1(N)C[C@@H:1]2[CH2:2][NH:3][N:4]12>>CN(O)C(N)(C[CH:1]=[CH2:2])[N:4]=[NH:3]
broken C1–N4, C2–N3
barrier 161 ± 9 kJ/mol, energy change -60 ± 3 kJ/mol

CN(O)[C@]1(N)C[C@@H:1]2[CH2:2][NH:3][N:4]12>>CN(O)C1(N)C[CH:1]=[N:4]1.[CH2:2]=[NH:3]
broken C1–C2, N3–N4
barrier 191 ± 9 kJ/mol, energy change -26 ± 3 kJ/mol

CN(O)[C@:1]1(N)[CH2:2][C@@H:3]2CN[N:4]12>>CN(O)/[C:1](N)=[N:4]\NC[CH:3]=[CH2:2]
broken C1–C2, C3–N4
barrier 196 ± 3 kJ/mol, energy change -82 ± 3 kJ/mol